Lowest calculated barriers found (gas phase, no zero-point energy; reactants and products apart; ±0.6 kcal/mol)

From CC([SiH3])/C(N)=N/N(C)S
1. CC([SiH3])/C(N)=[NH+]/N(C)[S-]; activation energy 30.1 kcal/mol; energy change 16.9 kcal/mol
2. C/N=N/C(=N)C(C)[SiH3].S; activation energy 30.8 kcal/mol; energy change 15.6 kcal/mol
3. C/N=N/C(N)=C(/C)[SiH3].S; activation energy 49.6 kcal/mol; energy change 10.5 kcal/mol
4. C/C([SiH3])=C(\N)NN(C)S; activation energy 58.3 kcal/mol; energy change 12.8 kcal/mol

From OC1=CC(Cl)O1.S=C(Cl)C1CS1
1. O=C=CC(O)Cl.S=C(Cl)C1CS1; activation energy 29.5 kcal/mol; energy change -17.7 kcal/mol
2. O[C@]1(S/C(Cl)=C2\CS2)C[C@H](Cl)O1; activation energy 31.3 kcal/mol; energy change -19.6 kcal/mol

From FNC1(CBr)CN1
1. F.[CH]NC(=N)CBr; activation energy 45.8 kcal/mol; energy change -9.9 kcal/mol
2. N=C(CBr)NCF; activation energy 45.9 kcal/mol; energy change -65.3 kcal/mol
3. FC1(CBr)NCN1; activation energy 50.6 kcal/mol; energy change -49.0 kcal/mol
4. NC/C(CBr)=N/F; activation energy 51.1 kcal/mol; energy change -19.3 kcal/mol